Addition: 15 computed examples (electronic energies, gas phase; relative to separate molecules; closed-shell steps only)

reaction energy, barrier in kcal/mol
- CC(O)(F)P.CCC1=CC1F → CC[C@]1(P[C@@](C)(O)F)C[C@H]1F: -39.3 ± 0.8, 45.1 ± 0.8
- C1=CCC=C1.CC(Cl)C(=O)O → C[C@](Cl)(C(=O)O)[C@H]1C=CCC1: -20.8 ± 0.8, 44.8 ± 0.8
- SC1=CNO1.SC=C=C=CS → S=C1ONC1C(=C=CS)CS: -50.7 ± 0.8, 19.4 ± 2.1
- CBC.CC(Cl)c1ccco1 → CB(C)[C@]1([C@@H](C)Cl)C=CCO1: -12.1 ± 0.8, 30.3 ± 0.8
- C=P.CC(Cl)c1ccco1 → CPC1C=CO/C1=C(\C)Cl: -14.9 ± 0.7, 22.2 ± 0.7
- C=C/C=C/OC.ClCCC1CC1 → C/C=C\[C@H](OC)[C@H]1C[C@H]1CCCl: -18.0 ± 0.8, 58.5 ± 0.8
- C=CO.NCCCl → NC(CCl)CCO: -22.0 ± 0.5, 98.3 ± 0.6
- C=C(O)C(=C)Br.OC(P)CBr → C=C(Br)[C@](C)(O)O[C@@H](P)CBr: -17.3 ± 0.8, 44.5 ± 0.8
- C=C/C=C\OC.CC(Cl)CCO → C/C=C/[C@H](OC)OCC[C@@H](C)Cl: -16.8 ± 0.8, 67.2 ± 0.9
- Br.Fc1ccc(CCCl)cc1 → F[C@H]1C=CC(CCCl)=C[C@@H]1Br: 13.7 ± 0.8, 50.7 ± 0.8
- C=CC(=C)C.CC(Cl)CCl → C=C(C)CCC(C)(Cl)CCl: -20.8 ± 0.7, 82.2 ± 0.8
- CC(Cl)c1ccc(N)cc1.Cl → C[C@H](Cl)C1=CC=C(N)C[C@H]1Cl: 10.0 ± 0.8, 37.8 ± 0.8
- O=C(O)CCCCl.c1ccoc1 → O/C(=C\CCCl)OC1C=COC1: 29.9 ± 0.8, 54.2 ± 0.8
- CS.NC(=O)CCCl → CSC(N)(O)CCCl: 4.0 ± 0.6, 34.6 ± 0.6
- CC(Cl)C=O.P → CC(Cl)COP: -21.3 ± 0.4, 59.2 ± 0.4